Computed activation energies (gas phase, no zero-point energy; ±0.7 kcal/mol)

OC12[BH2-][S+]1C[CH:2]([NH2:3])[O:1]C2>>OC1(C[OH:1])[BH2-][S+]1C[CH:2]=[NH:3]
broken O1–C2, N3–H4; formed O1–H4
barrier 52.1 kcal/mol

NC1C[S+]2[BH2-:1][C:2]2([OH:3])CO1>>NC1C[S+]2[BH-:1]=[C:2]2CO1.[OH2:3]
broken B1–H4, C2–O3; formed O3–H4
barrier 97.5 kcal/mol

* * *

C[C@H](F)[C@:1]1([SiH3])[CH2:2][C@:3]1(C)N=[NH:4]>>CC(F)/[C:1]([SiH3])=[CH:2]\[C:3](C)=N/[NH2:4]
broken C1–C3, C2–H5; formed N4–H5
barrier 40.2 kcal/mol

C[C@H](F)[C@:1]1([SiH3])[CH2:2][C@:3]1(C)[N:4]=[NH:5]>>CC(F)[C:1]([SiH3])=[C:3](C)[CH3:2].[N:4]#[N:5]
broken C1–C2, C3–N4, N5–H6; formed C2–H6
barrier 51.5 kcal/mol

C[C@H:1](F)[C@:2]1([SiH3])C[C@:3]1(C)N=[NH:4]>>C/[C:1](F)=[C:2](/[SiH3])C/[C:3](C)=N/[NH2:4]
broken C1–H5, C2–C3; formed N4–H5
barrier 59.0 kcal/mol

C[C@H](F)[C@:1]1([SiH3:2])C[C@:3]1(C)N=[NH:4]>>CC(F)[C:1](C/[C:3](C)=N/[NH2:4])=[SiH2:2]
broken C1–C3, Si2–H5; formed N4–H5
barrier 64.8 kcal/mol